Lowest calculated barriers found (gas phase, electronic energies; machine-learned potential)

Reactant: C=C(O)C1PS1
Product: C=C(O)C=[PH]=S
Reaction energy: +0.28 ± 0.02 eV
Barrier: 1.65 ± 0.09 eV

Reactant: C=C(O)C1PS1
Product: C[C@@]1(O)[C@H]2SP21
Reaction energy: +0.33 ± 0.02 eV
Barrier: 1.85 ± 0.02 eV

Reactant: C=C(O)C1PS1
Product: CC(=O)C1PS1
Reaction energy: -0.47 ± 0.02 eV
Barrier: 2.52 ± 0.02 eV

Reactant: C=C(O)C1PS1
Product: C=C(O)C(P)=S
Reaction energy: +0.55 ± 0.02 eV
Barrier: 2.65 ± 0.09 eV